Easiest reactions found, calculated (gas phase, no zero-point energy; reactants and products apart; machine-learned potential)

reactant: CS.N#C/C=C\CCl
product: CSC(C=C=N)CCl
barrier: 41.7 ± 0.6 kcal/mol
reaction energy: 2.3 ± 0.6 kcal/mol

reactant: CS.N#C/C=C\CCl
product: CSC(CCl)CC#N
barrier: 44.4 ± 0.6 kcal/mol
reaction energy: -21.6 ± 0.6 kcal/mol

reactant: CS.N#C/C=C\CCl
product: CSN=C=CCCCl
barrier: 45.3 ± 2.1 kcal/mol
reaction energy: 10.5 ± 0.6 kcal/mol

reactant: CS.N#C/C=C\CCl
product: CSC(=N)/C=C\CCl
barrier: 51.2 ± 0.6 kcal/mol
reaction energy: -9.1 ± 0.6 kcal/mol

reactant: CS.N#C/C=C\CCl
product: N=C=CC(CS)CCl
barrier: 83.6 ± 0.6 kcal/mol
reaction energy: 2.0 ± 0.6 kcal/mol

reactant: COc1ccc(/C=C/C#N)cc1.CS
product: COc1ccc(/C=C/C(=N)SC)cc1
barrier: 46.7 ± 1.0 kcal/mol
reaction energy: -9.5 ± 1.0 kcal/mol

reactant: CS.CS(=O)(=O)/C=C/C#N
product: CSC(C#N)C=S(C)(=O)O
barrier: 29.4 ± 0.7 kcal/mol
reaction energy: 18.7 ± 0.7 kcal/mol

reactant: CS.CS(=O)(=O)/C=C/C#N
product: CS(=O)(O)=CC(C#N)CS
barrier: 68.7 ± 0.7 kcal/mol
reaction energy: 16.7 ± 0.7 kcal/mol

reactant: CS.N#C/C=C/F
product: CSC(F)C=C=N
barrier: 43.3 ± 0.5 kcal/mol
reaction energy: 1.1 ± 0.5 kcal/mol

reactant: CS.N#C/C=C/F
product: CSC(C#N)CF
barrier: 46.3 ± 2.1 kcal/mol
reaction energy: -20.5 ± 0.5 kcal/mol

reactant: CS.N#C/C=C/F
product: CSC(=N)/C=C/F
barrier: 48.6 ± 0.5 kcal/mol
reaction energy: -11.4 ± 0.5 kcal/mol

reactant: CC/C=C/C#N.CO
product: CCC(CC#N)OC
barrier: 46.2 ± 0.6 kcal/mol
reaction energy: -16.6 ± 0.6 kcal/mol

reactant: CC/C=C/C#N.CO
product: CCC(C=C=N)OC
barrier: 53.9 ± 0.6 kcal/mol
reaction energy: 9.4 ± 0.6 kcal/mol

reactant: CC/C=C/C#N.CO
product: CCC(C=C=N)CO
barrier: 82.9 ± 2.1 kcal/mol
reaction energy: 2.4 ± 0.6 kcal/mol

reactant: CO.N#C/C=C\CO
product: COC(CO)CC#N
barrier: 42.8 ± 0.6 kcal/mol
reaction energy: -17.1 ± 0.6 kcal/mol

reactant: CO.N#C/C=C\CO
product: COC(=N)/C=C\CO
barrier: 54.3 ± 0.6 kcal/mol
reaction energy: -11.2 ± 0.6 kcal/mol

reactant: CO.N#C/C=C\CO
product: N=C(/C=C\CO)CO
barrier: 74.5 ± 0.6 kcal/mol
reaction energy: -10.2 ± 0.6 kcal/mol

reactant: CC(C)/C=C\C#N.CO
product: COC(=N)/C=C\C(C)C
barrier: 53.6 ± 0.6 kcal/mol
reaction energy: -10.1 ± 0.6 kcal/mol

reactant: CC(C)/C=C\C#N.CO
product: COC(C#N)CC(C)C
barrier: 61.1 ± 0.6 kcal/mol
reaction energy: -12.9 ± 0.6 kcal/mol

reactant: CC(C)/C=C\C#N.CO
product: CC(C)[C@@H](O)[C@@H](C)C#N
barrier: 74.6 ± 0.6 kcal/mol
reaction energy: -27.5 ± 0.6 kcal/mol

reactant: CC(C)/C=C\C#N.CO
product: CC(C)C(C=C=N)CO
barrier: 85.6 ± 0.6 kcal/mol
reaction energy: 3.8 ± 0.6 kcal/mol

reactant: CO.N#C/C=C/C(N)=O
product: COC(C#N)/C=C(/N)O
barrier: 27.0 ± 0.7 kcal/mol
reaction energy: 5.8 ± 0.6 kcal/mol

reactant: CO.N#C/C=C/C(N)=O
product: COC(C#N)CC(N)=O
barrier: 48.6 ± 0.6 kcal/mol
reaction energy: -15.4 ± 0.6 kcal/mol

reactant: CO.N#C/C=C/C(N)=O
product: N#CC(/C=C(/N)O)CO
barrier: 55.1 ± 0.7 kcal/mol
reaction energy: -1.9 ± 0.6 kcal/mol

reactant: CO.N#C/C=C/CC#N
product: COC(CC#N)CC#N
barrier: 46.0 ± 0.6 kcal/mol
reaction energy: -17.6 ± 0.6 kcal/mol

reactant: CO.N#C/C=C/CC#N
product: COC(C#N)CCC#N
barrier: 57.2 ± 0.6 kcal/mol
reaction energy: -15.2 ± 0.6 kcal/mol

reactant: CO.N#C/C=C/CC#N
product: N#CCC(C=C=N)CO
barrier: 81.3 ± 2.1 kcal/mol
reaction energy: -1.7 ± 0.6 kcal/mol

reactant: CN=[N+]=[N-].N#C/C=C/OC(F)(F)F
product: Cn1nnnc1/C=C/OC(F)(F)F
barrier: 25.2 ± 0.9 kcal/mol
reaction energy: -30.0 ± 0.9 kcal/mol

reactant: C=CC#N.CN=[N+]=[N-]
product: CN1CC(C#N)N=N1
barrier: 16.7 ± 0.6 kcal/mol
reaction energy: -23.5 ± 0.6 kcal/mol

reactant: C=CC#N.CN=[N+]=[N-]
product: CN1N=NCC1C#N
barrier: 16.8 ± 0.6 kcal/mol
reaction energy: -24.1 ± 0.6 kcal/mol

reactant: C=CC#N.CN=[N+]=[N-]
product: C=Cc1nnnn1C
barrier: 25.9 ± 0.6 kcal/mol
reaction energy: -29.2 ± 0.6 kcal/mol

reactant: C=CC#N.CN=[N+]=[N-]
product: CN1CC1C#N.N#N
barrier: 29.4 ± 0.6 kcal/mol
reaction energy: -53.6 ± 0.6 kcal/mol

reactant: CN=[N+]=[N-].N#C/C=C/CC(=O)O
product: CN1N=N[C@@H](CC(=O)O)[C@@H]1C#N
barrier: 16.7 ± 0.8 kcal/mol
reaction energy: -25.5 ± 0.8 kcal/mol

reactant: CN=[N+]=[N-].N#C/C=C/CC(=O)O
product: CN1N=N[C@@H](C#N)[C@@H]1CC(=O)O
barrier: 17.8 ± 0.8 kcal/mol
reaction energy: -23.7 ± 0.8 kcal/mol

reactant: CN=[N+]=[N-].N#C/C=C/CC(=O)O
product: Cn1nnc(/C=C/CC(=O)O)n1
barrier: 30.0 ± 0.8 kcal/mol
reaction energy: -33.0 ± 0.9 kcal/mol